Loss of hydrogen, calculated reaction energy (electronic energies, gas phase; products apart; closed-shell steps only; from a machine-learned potential, ±0.02 eV)

(reaction energy; eV)
C[BH2-][NH2+]CSC | CBNCSC.[H][H] | -0.16
O=NOCC(O)CS | O=NOCC(=O)CS.[H][H] | +1.10
OCN1C=CCC1 | O=CN1C=CCC1.[H][H] | +0.39
CC[Si](CO)(CO)OCF | CC[Si](C=O)(CO)OCF.[H][H] | +1.35
C1=CNCC1 | C1=CN=CC1.[H][H] | +1.12
CC(C)[C@@](C)(O)[C@H](C)N | CC(C)CC(=O)C(C)N.[H][H] | +1.02